Calculated relative energies of isomers, kcal/mol (electronic energies, gas phase; best shapes found; machine-learned potential, ±0.6 kcal/mol)

CN/C(=N/O)C(C)=N  0.0
CN/C(=[NH+]\[O-])C(C)=N  7.0
C/N=C(/ON)C(C)=N  9.6
CNC1(C(C)=N)NO1  16.2
CN[C@]12ON1[C@@]2(C)N  36.6
CN1[C@](C)(N)[C@]12NO2  43.3